Substituent effects on [R]CS(=O)(=O)Cl with N,N-dimethylvinylamine (addition), computed (electronic energies, gas phase; relative to separate molecules; closed-shell steps only; lowest routes found; ±0.9 kcal/mol)

R = aminomethyl: C=CN(C)C.NCCS(=O)(=O)Cl → CN(C)CCOS(=O)(Cl)=CCN

| R | barrier (kcal/mol) | reaction energy (kcal/mol) |
|---|---|---|
| aminomethyl | 67.3 | 35.1 |
| propynyl | 61.8 | 30.2 |
| hydroxy | 69.4 | 37.5 |
| cyclobutyl | 69.7 | 36.3 |
| methylthio | 69.1 | 32.3 |